Reactions found by calculation (electronic energies, gas phase; products apart; machine-learned potential, ±1.8 kJ/mol)

F/[CH:1]=C/[CH2:2][CH2:3][OH:4] → F[CH2:1]C=[CH2:2].[CH2:3]=[O:4] (loss of formaldehyde): broken C2-C3, O4-H5; formed C1-H5; barrier 210 kJ/mol   energy change 89 kJ/mol

F/C=C/[CH2:1][CH2:2][OH:3] → F/C=C/[CH:1]=[CH2:2].[OH2:3] (loss of water): broken C1-H4, C2-O3; formed O3-H4; barrier 293 kJ/mol   energy change 38 kJ/mol

F/[CH:1]=[CH:2]/CC[OH:3] → F[CH:1]1[CH2:2]CC[O:3]1 (rearrangement): broken O3-H4; formed C1-O3, C2-H4; barrier 301 kJ/mol   energy change -83 kJ/mol

F/[CH:1]=[CH:2]/CC[OH:3] → F[CH2:1][CH:2]1CC[O:3]1 (rearrangement): broken O3-H4; formed C1-H4, C2-O3; barrier 320 kJ/mol   energy change 37 kJ/mol

OCC/[CH:2]=[CH:1]/[F:3] → OCC[C:2]#[CH:1].[FH:3] (loss of hydrogen fluoride): broken C1-F3, C2-H4; formed F3-H4; barrier 321 kJ/mol   energy change 97 kJ/mol

F/C=C/[CH2:1][CH2:2][OH:3] → F/C=C/[CH3:1].[CH2:2]=[O:3] (loss of formaldehyde): broken C1-C2, O3-H4; formed C1-H4; barrier 393 kJ/mol   energy change 79 kJ/mol